Easiest reactions found, calculated (gas phase, electronic energies; products apart; closed-shell steps only; from a machine-learned potential, ±0.7 kcal/mol)

reaction, barrier, reaction energy (kcal/mol)
C=C=C(C)/N=C(/C)C=O>>C=C1C(C)=NC1(C)C=O  18.7  -12.7
C=C=C(C)/N=C(/C)C=O>>C=C1OC=C(C)N=C1C  18.8  -28.2
C=C=C(C)/N=C(/C)C=O>>C=C1C(=O)C(C)N=C1C  23.0  -42.6
C=C=C(C)/N=C(/C)C=O>>C=C/C(C)=N\C(C)=C=O  25.3  -10.6
C=C=C(C)/N=C(/C)C=O>>C#C/C(C)=N\C(C)C=O  37.0  +0.2
N=C(NO)C(=O)N=C=CO>>N=C(NO)/C(O)=N/C#CO  40.4  +14.3
N=C(NO)C(=O)N=C=CO>>N#CNO.O=C=N/C=C/O  43.5  -3.2
N=C(NO)C(=O)N=C=CO>>N#CC(O)NC(=C=O)NO  45.6  +0.1
N=C(NO)C(=O)N=C=CO>>N/C(=N/O)C(=O)N=C=CO  57.9  +0.2
N=C(NO)C(=O)N=C=CO>>C=O.[C-]#[N+]C(=O)C(=N)NO  72.9  +16.1